Calculated reactions, lowest barriers found (gas phase, no zero-point energy; products apart; closed-shell steps only; from a machine-learned potential)

Reactions of CCC(C)(C)C(C)N=C(C)C
  C=C(C)C(C)N=C(C)C.CC   Ea = 112.6 ± 0.8 kcal/mol; reaction energy 22.3 ± 0.8 kcal/mol  (loss of ethane)

Reactions of C=C(C)C(=C)C1(N)OCS1
  C=C(C)C(=C)C(N)=O.C=S   Ea = 16.2 ± 0.7 kcal/mol; reaction energy -3.0 ± 0.7 kcal/mol  (retro-[2+2] cycloaddition)
  C=C(C)C(=C)C(N)=S.C=O   Ea = 28.6 ± 0.7 kcal/mol; reaction energy 1.1 ± 0.7 kcal/mol  (retro-[2+2] cycloaddition)
  CC1=C2CCOC2(N)SC1   Ea = 54.1 ± 2.2 kcal/mol; reaction energy -27.4 ± 0.7 kcal/mol
  C=C=C(C)C.N=C1OCS1   Ea = 66.7 ± 0.7 kcal/mol; reaction energy 24.8 ± 0.7 kcal/mol

Reactions of C1=NC1
  [C-]#[N+]C   Ea = 42.8 ± 0.2 kcal/mol; reaction energy -23.4 ± 0.2 kcal/mol
  CC#N   Ea = 43.2 ± 2.0 kcal/mol; reaction energy -48.1 ± 0.2 kcal/mol

Reactions of NC(CP)CCl
  C=C(N)CP.Cl   Ea = 60.1 ± 0.4 kcal/mol; reaction energy 12.5 ± 0.4 kcal/mol  (loss of hydrogen chloride)
  N.P/C=C/CCl   Ea = 66.0 ± 0.4 kcal/mol; reaction energy 16.7 ± 0.4 kcal/mol  (loss of ammonia)
  N.P/C=C\CCl   Ea = 68.2 ± 0.4 kcal/mol; reaction energy 17.8 ± 0.4 kcal/mol  (loss of ammonia)
  [NH3+]C([CH-]Cl)CP   Ea = 68.3 ± 0.4 kcal/mol; reaction energy 60.3 ± 0.4 kcal/mol  ([1,3] hydrogen shift)
  C=P.NCCCl   Ea = 77.6 ± 2.0 kcal/mol; reaction energy 25.9 ± 0.4 kcal/mol
  CP.N=CCCl   Ea = 99.8 ± 0.4 kcal/mol; reaction energy 20.1 ± 0.4 kcal/mol
  CCl.N=CCP   Ea = 104.0 ± 0.4 kcal/mol; reaction energy 19.4 ± 0.4 kcal/mol  (loss of chloromethane)

Reactions of F[C@@H](Br)[Si@@H]1CCCCN1
  FC[Si]1(Br)CCCCN1   Ea = 59.5 ± 0.6 kcal/mol; reaction energy -37.8 ± 0.6 kcal/mol
  N=CCCC[SiH2]C(F)Br   Ea = 76.8 ± 0.7 kcal/mol; reaction energy 35.4 ± 0.6 kcal/mol
  FC[Si@@H]1CCC[C@H](Br)N1   Ea = 77.8 ± 0.6 kcal/mol; reaction energy -5.3 ± 0.6 kcal/mol
  C=CCC[Si@H](N)[C@@H](F)Br   Ea = 80.2 ± 0.7 kcal/mol; reaction energy 12.1 ± 0.6 kcal/mol
  Br/C=[Si]1\CCCCN1.F   Ea = 84.2 ± 0.6 kcal/mol; reaction energy 27.1 ± 0.6 kcal/mol  (loss of hydrogen fluoride)
  C1CC[SiH]=NC1.FCBr   Ea = 91.5 ± 0.7 kcal/mol; reaction energy 52.8 ± 0.6 kcal/mol
  C=N[Si@@H](CCC)[C@@H](F)Br   Ea = 107.8 ± 0.6 kcal/mol; reaction energy 21.6 ± 0.6 kcal/mol

Reactions of CC(=O)OC1C=N1
  [C-]#[N+]COC(C)=O   Ea = 42.7 ± 0.5 kcal/mol; reaction energy -17.1 ± 0.5 kcal/mol
  C1=CN=1.CC(=O)O   Ea = 48.6 ± 0.5 kcal/mol; reaction energy 46.9 ± 0.5 kcal/mol  (loss of acetic acid)
  CC(=O)O[C]C=N   Ea = 54.8 ± 0.5 kcal/mol; reaction energy 33.7 ± 0.5 kcal/mol
  C=C1O[C@H]2N[C@H]2O1   Ea = 56.2 ± 0.5 kcal/mol; reaction energy 9.9 ± 0.5 kcal/mol
  CC(=O)ON1C=C1   Ea = 59.5 ± 0.5 kcal/mol; reaction energy 55.5 ± 0.5 kcal/mol  ([3,3] sigmatropic shift)